Computed reactions, easiest found (gas phase, electronic energies; from a machine-learned potential, ±0.6 kcal/mol)

reaction, barrier, reaction energy (kcal/mol)
C/C=C(\O)C(F)N=O -> C[C@H]1C(=O)[C@@H](F)N1O | 28.2 | -9.9
C/C=C(\O)C(F)N=O -> C/C=C(O)/C(F)=[NH+]\[O-] | 50.8 | -10.8
C/C=C(\O)C(F)N=O -> C=C[C@]1(O)[C@@H](F)N1O | 53.4 | 9.1
C/C=C(\O)C(F)N=O -> C[C@H]1ON=C(F)[C@H]1O | 64.9 | -21.6
C/C=C(\O)C(F)N=O -> C/C=C(O)/C(F)=N\O | 65.0 | -19.4